Loss of methanethiol, calculated (gas phase, no zero-point energy; products apart; closed-shell steps only; ±0.6 kcal/mol)

barrier, reaction energy in kcal/mol
CSC1(O)CC1 | CS.O=C1CC1 | 56.6 | +27.7
C#CNC(S)(CF)SC | C#CNC(=S)CF.CS | 35.5 | +7.3
COC(=N)CS | COC#N.CS | 105.0 | +28.4
CSC(C)(O)CCN | CC(=O)CCN.CS | 51.0 | +13.0
N=C(CS)OCCCl | CS.N#COCCCl | 109.8 | +29.1
CC(=O)OCOC(=N)CS | CC(=O)OCOC#N.CS | 108.1 | +28.4